Computed reactions and their energies (gas phase, electronic energies; products apart; machine-learned potential, ±0.6 kcal/mol)

**C/C(OF)=C1/OC1Br**

| product | reaction energy (kcal/mol) |
|---|---|
| CC(=O)[C@@]1(F)O[C@H]1Br | -99 |


**CC[Si@@](C)(CN)[C@@H](C)Cl**

| product | reaction energy (kcal/mol) |
|---|---|
| CC[Si@](C)(Cl)[C@H](C)CN | -34 |
| C=C[Si](C)(CC)CN.Cl | 21 |
| CC[C@@H](C)[Si@](C)(Cl)CN | -31 |
| CC[Si@@](C)(N)C[C@@H](C)Cl | -28 |
| C/C(Cl)=[Si](\C)CN.CC | 51 |
| C/C=[Si](\C)CN.CCCl | 52 |
| C.CC/[Si](=C\N)C(C)Cl | 50 |